Calculated reaction path (gas phase, electronic energies; ±3 kJ/mol)

CC/C(C=S)=C/CP → CCC(=C/S)/C=C/P ([1,5] hydrogen shift)

Reactant (Å):
C 0.55 -0.80 2.67
C 0.45 -1.25 1.22
C -0.12 -0.18 0.32
C -1.51 0.18 0.63
S -2.24 1.62 0.52
C 0.61 0.32 -0.69
C 0.20 1.29 -1.75
P 0.55 0.55 -3.42
H -0.42 -0.55 3.08
H 0.98 -1.59 3.30
H 1.19 0.08 2.76
H -0.19 -2.14 1.16
H 1.43 -1.55 0.85
H -2.09 -0.65 1.03
H 1.61 -0.08 -0.80
H -0.84 1.59 -1.65
H 0.81 2.19 -1.68
H -0.09 1.54 -4.19
H -0.55 -0.33 -3.46

Transition state (Å), 100 kJ/mol above it:
C 0.85 -0.81 2.64
C 0.39 -1.34 1.29
C -0.16 -0.24 0.41
C -1.43 0.26 0.69
S -2.30 1.41 -0.18
C 0.45 0.04 -0.83
C 0.13 1.11 -1.68
P 0.76 1.05 -3.40
H 0.02 -0.35 3.18
H 1.25 -1.62 3.26
H 1.63 -0.05 2.52
H -0.37 -2.11 1.44
H 1.23 -1.82 0.77
H -1.99 -0.27 1.46
H 1.08 -0.76 -1.23
H -1.23 1.20 -1.39
H 0.15 2.11 -1.24
H 0.11 2.22 -3.86
H -0.23 0.20 -3.94

Product (Å), at -2 kJ/mol:
C 1.32 -0.97 1.85
C 0.02 -1.45 1.22
C -0.64 -0.39 0.38
C -1.84 0.09 0.72
S -2.88 1.24 -0.10
C 0.12 0.02 -0.82
C 0.34 1.29 -1.21
P 1.45 1.78 -2.56
H 1.14 -0.13 2.52
H 1.79 -1.77 2.43
H 2.04 -0.65 1.09
H -0.67 -1.78 2.00
H 0.22 -2.32 0.59
H -2.31 -0.29 1.62
H 0.58 -0.79 -1.38
H -2.17 1.33 -1.23
H -0.06 2.10 -0.60
H 0.47 2.38 -3.39
H 1.44 0.55 -3.25

Bond lengths, start to saddle to product (Å; atoms in order): C7–H16 1.08, 1.39, 2.52; S5–H16 2.58, 1.63, 1.34


CO[C@H]1C[C@@](C)(N)CS1 → COC1C=C(C)CS1.N (loss of ammonia)

Reactant (Å):
C 1.02 0.78 -3.11
O 0.95 -0.00 -1.93
C -0.31 0.02 -1.33
C -0.29 -0.98 -0.17
C -0.11 -0.27 1.19
C -1.41 -0.32 1.99
N 1.02 -0.86 1.91
C 0.25 1.19 0.86
S -0.73 1.63 -0.59
H 0.82 1.83 -2.88
H 0.30 0.43 -3.85
H 2.02 0.68 -3.50
H -1.08 -0.21 -2.07
H 0.55 -1.66 -0.34
H -1.21 -1.56 -0.17
H -1.28 0.18 2.95
H -1.69 -1.36 2.18
H -2.22 0.17 1.45
H 1.11 -0.44 2.82
H 0.84 -1.85 2.07
H 0.01 1.87 1.68
H 1.31 1.27 0.63

Transition state (Å), 283 kJ/mol above it:
C 1.00 0.85 -3.14
O 0.99 0.08 -1.95
C -0.30 0.01 -1.36
C -0.34 -0.97 -0.24
C -0.27 -0.27 1.11
C -1.47 -0.42 2.03
N 0.95 -1.02 1.70
C 0.13 1.18 0.87
S -0.75 1.66 -0.63
H 0.74 1.89 -2.94
H 0.29 0.44 -3.87
H 2.01 0.79 -3.54
H -1.04 -0.18 -2.15
H 1.06 -1.44 0.64
H -1.20 -1.63 -0.32
H -1.27 -0.05 3.03
H -1.77 -1.47 2.09
H -2.29 0.15 1.60
H 1.68 -0.44 2.12
H 0.68 -1.76 2.34
H -0.15 1.84 1.70
H 1.20 1.27 0.69

Product (Å), at +27 kJ/mol:
C 1.44 0.36 -2.67
O 0.75 -0.33 -1.65
C -0.52 0.24 -1.37
C -1.22 -0.65 -0.40
C -1.36 -0.20 0.84
C -1.91 -0.97 1.99
N 2.15 -0.17 1.25
C -0.87 1.20 1.08
S -0.44 1.87 -0.55
H 1.68 1.38 -2.36
H 0.85 0.40 -3.59
H 2.36 -0.19 -2.86
H -1.05 0.38 -2.32
H 1.77 -0.33 0.33
H -1.48 -1.65 -0.71
H -1.15 -1.06 2.77
H -2.22 -1.97 1.69
H -2.77 -0.46 2.43
H 2.79 0.62 1.17
H 2.72 -0.98 1.47
H -1.65 1.83 1.51
H -0.01 1.18 1.74

Bond lengths, start to saddle to product (Å; atoms in order): C4–H14 1.09, 1.71, 3.09; C5–N7 1.47, 1.55, 3.54; N7–H14 2.43, 1.15, 1.01


O=C=c1c(F)co/c1=C/CO → O=C1OCCc2occ(F)c21

Reactant (Å):
O 2.93 -0.03 -0.41
C 1.80 0.20 -0.51
C 0.53 0.53 -0.75
C 0.11 1.50 -1.76
F 0.95 2.11 -2.57
C -1.21 1.64 -1.68
O -1.74 0.83 -0.69
C -0.71 0.11 -0.11
C -0.97 -0.81 0.83
C 0.13 -1.61 1.45
O 1.24 -0.81 1.88
H -1.90 2.25 -2.22
H -1.99 -0.96 1.13
H -0.26 -2.20 2.29
H 0.56 -2.31 0.74
H 0.89 -0.13 2.45

Transition state (Å), 118 kJ/mol above it:
O -1.78 -0.63 2.10
C -0.93 -0.44 1.30
C -0.88 0.06 -0.03
C -1.88 0.65 -0.88
F -3.19 0.57 -0.69
C -1.25 1.31 -1.86
O 0.13 1.16 -1.71
C 0.33 0.41 -0.61
C 1.59 0.06 -0.07
C 1.40 -1.18 0.72
O 0.51 -0.60 1.79
H -1.58 1.88 -2.71
H 2.51 0.29 -0.60
H 0.83 -2.00 0.26
H 2.28 -1.54 1.24
H 1.07 0.36 1.39

Product (Å), at -187 kJ/mol:
O -1.92 -0.78 2.02
C -0.95 -0.60 1.35
C -0.92 0.11 0.06
C -1.94 0.67 -0.78
F -3.25 0.56 -0.60
C -1.32 1.32 -1.79
O 0.04 1.21 -1.63
C 0.25 0.48 -0.52
C 1.58 0.13 0.02
C 1.36 -1.12 0.86
O 0.28 -0.99 1.79
H -1.67 1.86 -2.64
H 2.28 -0.09 -0.78
H 1.15 -1.97 0.20
H 2.22 -1.35 1.46
H 1.98 0.95 0.62

Changing bonds at start, saddle and product (Å; atoms numbered as listed): O11–H16 0.96, 1.18, 2.84; C2–O11 2.65, 1.53, 1.36; C9–H16 2.55, 1.59, 1.09